Computed reactions, easiest found (gas phase, no zero-point energy; relative to separate molecules; products apart, ions in contact; closed-shell steps only; machine-learned potential)

{"reactant": "N=C1C(CS)=CSC1OCCl", "reactions_kj_mol": [{"product": "Nc1cscc1CS.O=CCl", "barrier": 172, "reaction_energy": -50, "error": 3}, {"product": "S=C/C(CS)=C1/NC1OCCl", "barrier": 257, "reaction_energy": 185, "error": 3, "type": "[1,5] shift of a group"}, {"product": "OCCl.[CH]S/C=C(\\C#N)CS", "barrier": 335, "reaction_energy": 304, "error": 3}, {"product": "N#C/C(=C\\SCOCCl)CS", "barrier": 400, "reaction_energy": 34, "error": 3}]}
{"reactant": "CCCC(=O)N=[N+]=[N-].[CH2-][S+](C)C", "reactions_kj_mol": [{"product": "CCC/C([O-])=N/N=N\\C[S+](C)C", "barrier": 29, "reaction_energy": -57, "error": 4, "type": "addition"}, {"product": "CCCC(=O)C[S+](C)C.[N-]=[N+]=[N-]", "barrier": 30, "reaction_energy": -34, "error": 4, "type": "substitution at carbon"}, {"product": "C=NC(=O)CCC.CSC.N#N", "barrier": 104, "reaction_energy": -381, "error": 4, "type": "loss of nitrogen"}]}
{"reactant": "OC1OPNCN1O", "reactions_kj_mol": [{"product": "O=CN(O)CNPO", "barrier": 144, "reaction_energy": -24, "error": 2}, {"product": "O=COPNCNO", "barrier": 199, "reaction_energy": 4, "error": 3}, {"product": "OC1OP[N-]C[NH+]1O", "barrier": 240, "reaction_energy": 162, "error": 2, "type": "hydrogen shift"}, {"product": "O.OC1N=CNPO1", "barrier": 272, "reaction_energy": -116, "error": 3, "type": "loss of water"}]}
{"reactant": "C=C(C)O/C(O)=C\\PCl", "reactions_kj_mol": [{"product": "CC(C)=O.O=C=CPCl", "barrier": 119, "reaction_energy": -16, "error": 3, "type": "loss of acetone"}, {"product": "C=C(C)OC(=O)CPCl", "barrier": 193, "reaction_energy": -88, "error": 3, "type": "[1,3] hydrogen shift"}, {"product": "C=CC.O=C(O)/C=P\\Cl", "barrier": 210, "reaction_energy": -21, "error": 3, "type": "loss of propene"}, {"product": "C=C=C.O=C(O)CPCl", "barrier": 213, "reaction_energy": 33, "error": 3}]}
{"reactant": "O=C(CO)OC(=S)Cl", "reactions_kj_mol": [{"product": "O=C(Cl)SC(=O)CO", "barrier": 57, "reaction_energy": -45, "error": 2, "type": "[1,3] shift of a group"}, {"product": "O=C(Cl)CO.O=C=S", "barrier": 108, "reaction_energy": -100, "error": 2}, {"product": "O=C1COC(S)(Cl)O1", "barrier": 142, "reaction_energy": -42, "error": 2}, {"product": "O=C(S)Cl.O=C=CO", "barrier": 142, "reaction_energy": 120, "error": 2}, {"product": "O=C(O)COC(=S)Cl", "barrier": 222, "reaction_energy": -50, "error": 2}]}
{"reactant": "CC1=CC(=C=O)COC1C", "reactions_kj_mol": [{"product": "C/C=C(/C)C=C=C=O.C=O", "barrier": 240, "reaction_energy": 189, "error": 2, "type": "retro-[4+2] cycloaddition"}, {"product": "C[C@H]1OCC2=C[C@]1(C)C2=O", "barrier": 256, "reaction_energy": 211, "error": 2, "type": "ring closure (ring of 4)"}, {"product": "CC1=C(C)OCC=C1.[C-]#[O+]", "barrier": 288, "reaction_energy": -9, "error": 2, "type": "loss of carbon monoxide"}, {"product": "C=C/C(C)=C\\C(=C=O)CO", "barrier": 296, "reaction_energy": 52, "error": 2}, {"product": "C[C@@H]1[C@H]2C[C@@H]1C(=C=O)CO2", "barrier": 335, "reaction_energy": 71, "error": 9}]}
{"reactant": "C[C@H]1CN[C@@]1(C)S", "reactions_kj_mol": [{"product": "C[C@H]1C[NH2+][C@@]1(C)[S-]", "barrier": 116, "reaction_energy": 60, "error": 2, "type": "[1,3] hydrogen shift"}, {"product": "CCCNC(C)=S", "barrier": 284, "reaction_energy": -94, "error": 2}]}
{"reactant": "COC/[O+]=C(/C)CBr", "reactions_kj_mol": [{"product": "C[OH+]CO/C(C)=C\\Br", "barrier": 139, "reaction_energy": 62, "error": 2, "type": "[1,5] hydrogen shift"}]}